Calculated start, saddle point and product (gas phase, no zero-point energy; ±0.6 kcal/mol)

CC1=NC2(Br)CCP1C2 → C=C.CC1=PCC(Br)=N1 (retro-[4+2] cycloaddition)

Reactant (Å):
C 0.4 -1.0 -2.5
C 0.4 -0.3 -1.1
N 1.1 -0.8 -0.2
C 0.8 0.0 1.0
Br 2.2 -0.3 2.3
C -0.5 -0.4 1.6
C -1.6 0.2 0.6
P -0.6 1.2 -0.7
C 0.7 1.5 0.6
H -0.7 -1.2 -2.7
H 0.7 -0.3 -3.2
H 1.0 -1.9 -2.5
H -0.7 -0.0 2.6
H -0.6 -1.5 1.6
H -2.3 0.8 1.1
H -2.2 -0.6 0.1
H 0.3 2.1 1.4
H 1.6 1.9 0.2

Transition state (Å), 47 kcal/mol above it:
C 0.3 -1.0 -2.4
C 0.5 -0.2 -1.2
N 1.2 -0.7 -0.2
C 1.2 0.1 0.8
Br 2.4 -0.2 2.3
C -0.9 -0.5 1.7
C -1.8 0.0 0.8
P -0.4 1.3 -0.9
C 0.7 1.5 0.6
H -0.8 -1.2 -2.6
H 0.7 -0.5 -3.3
H 0.8 -1.9 -2.3
H -0.6 -0.0 2.6
H -0.6 -1.6 1.6
H -2.3 0.9 1.0
H -2.2 -0.6 0.0
H 0.2 2.0 1.5
H 1.6 2.1 0.3

Product (Å), at +36 kcal/mol:
C 0.1 -0.9 -2.6
C 0.4 0.1 -1.5
N 1.3 -0.4 -0.5
C 1.5 0.5 0.4
Br 2.7 0.1 1.8
C -0.9 -0.9 2.2
C -1.9 -0.5 1.4
P -0.2 1.6 -1.3
C 0.9 1.8 0.3
H -0.6 -0.4 -3.3
H 1.0 -1.2 -3.1
H -0.4 -1.8 -2.2
H -0.9 -0.6 3.2
H -0.1 -1.5 1.8
H -2.7 0.1 1.7
H -1.9 -0.8 0.3
H 0.2 1.9 1.2
H 1.6 2.6 0.2

Bond lengths, start to saddle to product (Å; atoms in order): C4-C6 1.54, 2.32, 3.35; C7-P8 1.88, 2.52, 3.82


CC1=C(F)C=CCO1 → C=C/C=C(/F)C(C)=O (ring opening)

Reactant (Å):
C 1.6 -0.8 1.5
C 0.6 -0.2 0.5
C 0.7 0.8 -0.3
F 1.9 1.5 -0.3
C -0.4 1.4 -1.0
C -1.5 0.6 -1.1
C -1.4 -0.8 -0.6
O -0.6 -0.9 0.6
H 1.2 -0.8 2.5
H 2.5 -0.1 1.4
H 1.9 -1.8 1.2
H -0.4 2.4 -1.3
H -2.5 1.0 -1.5
H -2.4 -1.2 -0.4
H -0.9 -1.4 -1.4

Transition state (Å), 23 kcal/mol above it:
C 1.6 -0.5 1.6
C 0.5 -0.5 0.5
C 0.7 0.4 -0.6
F 2.0 1.0 -0.7
C -0.3 1.2 -1.1
C -1.6 0.6 -1.0
C -1.7 -0.7 -0.8
O -0.5 -1.1 0.7
H 1.2 -1.0 2.5
H 1.9 0.5 1.8
H 2.4 -1.1 1.2
H -0.1 2.2 -1.4
H -2.5 1.3 -0.9
H -2.6 -1.2 -0.5
H -1.0 -1.3 -1.4

Product (Å), at +2 kcal/mol:
C 2.0 -0.5 1.6
C 0.8 -0.6 0.7
C 0.7 0.5 -0.3
F 1.9 1.2 -0.4
C -0.4 1.0 -1.0
C -1.8 0.6 -1.1
C -2.3 -0.6 -0.9
O -0.0 -1.5 0.7
H 1.9 -1.3 2.3
H 2.1 0.4 2.1
H 2.9 -0.7 1.0
H -0.1 1.9 -1.6
H -2.4 1.4 -1.5
H -3.4 -0.7 -1.0
H -1.8 -1.4 -0.5

Changing bonds at start, saddle and product (Å; atoms numbered as listed): C7-O8 1.43, 1.92, 2.93